Retro-[2+2] cycloaddition: 6 computed examples (electronic energies, gas phase; products apart; closed-shell steps only; from a machine-learned potential)

(barrier, reaction energy; kcal/mol)
- C/C(S)=C1\OCN1N → C=O.CC(S)=C=NN: 49 ± 1, 18 ± 1
- C=C[C@H]1C[C@@H](CC)C1=O → C=CC=C.CCC=C=O: 52 ± 1, 25 ± 1
- COC1NCO1 → C=N.COC=O: 39 ± 1, -10 ± 1
- ONC1(Cl)COC1 → C=C(Cl)NO.C=O: 67 ± 2, 10 ± 1
- CC[C@]1(O)O[C@H]2C(=O)S[C@H]21 → CCC1(O)C=CO1.O=C=S: 56 ± 1, 7 ± 1
- NCC1=CCO1 → C#CCN.C=O: 74 ± 1, 22 ± 1